Easiest reactions found, calculated (gas phase, electronic energies; products apart; from a machine-learned potential, ±0.03 eV)

reactant: C=C(C)OC(N)(Cl)C(=C)O
product: CC(=O)CC/C(O)=C(/N)Cl
barrier: 1.35 eV
reaction energy: -0.97 eV

reactant: C=C(C)OC(N)(Cl)C(=C)O
product: C=C(O)C(=N)Cl.CC(C)=O
barrier: 1.43 eV
reaction energy: -0.32 eV

reactant: C=C(C)OC(N)(Cl)C(=C)O
product: CC1(C)CC(=O)C(N)(Cl)O1
barrier: 1.75 eV
reaction energy: -1.48 eV

reactant: C=C(C)OC(N)(Cl)C(=C)O
product: C=C([O-])C(=[NH2+])Cl.CC(C)=O
barrier: 1.80 eV
reaction energy: 0.73 eV

reactant: C=C(C)OC(N)(Cl)C(=C)O
product: CC1(Cl)CCC(O)=C(N)O1
barrier: 1.89 eV
reaction energy: -1.06 eV